Computed reactions and barriers (gas phase, no zero-point energy; relative to the pair in contact; machine-learned potential, ±0.04 eV)

CC(Br)c1ccc(Cl)[cH:1]c1.C[C+:2](C)C>>C[C@@H](Br)C1=C[C@H:1]([C:2](C)(C)C)C(Cl)=C[CH+]1
formed C1-C2
activation energy 0.19 eV; energy change 0.13 eV

CC(Br)c1ccc(Cl)[cH:1]c1.C[C+:2](C)C>>C[C@@H](Br)C1=C[C@@H:1]([C:2](C)(C)C)C(Cl)=C[CH+]1
formed C1-C2
activation energy 0.31 eV; energy change 0.13 eV